Computed reactions, easiest found (gas phase, no zero-point energy; products apart; closed-shell steps only; ±0.03 eV)

reaction, reaction energy, barrier (eV)
CC[C@H]1N=CC[C@H](C)C1(C)C >> CC.CC1C=CN=CC1(C)C  0.90  3.27
CC[C@H]1N=CC[C@H](C)C1(C)C >> CC[C@H]1N[C]C[C@H](C)C1(C)C  1.52  3.51
CC[C@H]1N=CC[C@H](C)C1(C)C >> [C-]#[N+]C(CC)C(C)(C)C(C)C  0.74  3.94
C=C(O)C(=N)C(OC)C(=C)S >> CO[C@H]1C(=N)[C@](C)(O)CC1=S  -0.55  1.75
C=C(O)C(=N)C(OC)C(=C)S >> C=C(O)C(=N)C(OC)C(C)=S  0.10  2.79
C=C(O)C(=N)C(OC)C(=C)S >> C=C(O)[C@@H]1NSC(=C)[C@H]1OC  0.23  3.39